Loss of hydrogen, calculated (gas phase, no zero-point energy; products apart; closed-shell steps only; machine-learned potential)

(barrier, reaction energy; kcal/mol)
NNC(O)(NO)O[SiH3]>>NNC1(O)NO[SiH2]O1.[H][H]  43.5 ± 0.6  -8.2 ± 0.6
CC(C)=NC=S>>C=C(C)N=C=S.[H][H]  58.7 ± 0.4  19.2 ± 0.4
C/C=C(\C)BO>>C=CC(=C)BO.[H][H]  67.6 ± 0.4  36.6 ± 0.4
C/C=C(\N)CNO>>C=CC(=N)CNO.[H][H]  68.5 ± 0.5  34.7 ± 0.5
CCC1=CNCCC1>>CCC1=CCCN=C1.[H][H]  72.9 ± 0.6  30.9 ± 0.6
CC/N=C(/C)C[SiH2]Cl>>CC1=N[C@H](C)[Si@@H](Cl)C1.[H][H]  73.4 ± 0.6  11.3 ± 0.6
CCCO[SiH2]/C(=C\F)OC>>CO/C(=C/F)[SiH]1CCCO1.[H][H]  75.5 ± 0.7  12.2 ± 0.7
CC=C=NC>>C=NC#CC.[H][H]  81.7 ± 0.4  44.2 ± 0.4
C/C=C(\OC)C(O)O>>C/C=C(\OC)C(=O)O.[H][H]  81.9 ± 0.4  7.9 ± 0.3
CC#CC[SiH2]Br>>C=C=C=C[SiH2]Br.[H][H]  88.6 ± 0.4  46.3 ± 0.4
NC1C=NCNC1>>[C-]#[N+]CNCC=N.[H][H]  92.8 ± 0.5  49.2 ± 0.5
N=C/C(Cl)=C/N>>N=C=C(Cl)C=N.[H][H]  114.1 ± 0.4  49.7 ± 0.4